Lowest calculated barriers found (gas phase, electronic energies; reactants and products apart; ±0.6 kcal/mol)

Cl.FC(F)(F)C1=CC1
1. FC(F)(F)[C@H]1C[C@@H]1Cl; reaction energy -46 kcal/mol, barrier 38 kcal/mol  (addition)
2. F.FC(F)=C1CC1Cl; reaction energy -3 kcal/mol, barrier 39 kcal/mol
3. FC(F)(F)C1(Cl)CC1; reaction energy -45 kcal/mol, barrier 41 kcal/mol  (addition)

* * *

Cl.FCC1=CC1
1. FCC1(Cl)CC1; reaction energy -44 kcal/mol, barrier 33 kcal/mol  (addition)
2. FC[C@H]1C[C@@H]1Cl; reaction energy -42 kcal/mol, barrier 37 kcal/mol  (addition)
3. CC=C=CF.Cl; reaction energy -18 kcal/mol, barrier 38 kcal/mol
4. C=C=CCCl.F; reaction energy -26 kcal/mol, barrier 40 kcal/mol

* * *

CC(=O)CC1=CC1.Cl
1. CC(O)(Cl)CC1=CC1; reaction energy -10 kcal/mol, barrier 25 kcal/mol  (addition)
2. CC(=O)C[C@H]1C[C@@H]1Cl; reaction energy -41 kcal/mol, barrier 38 kcal/mol  (addition)
3. C.O=C(Cl)CC1=CC1; reaction energy -1 kcal/mol, barrier 58 kcal/mol

* * *

Cl.N#Cc1ccc(C2=CC2)cc1
1. N#Cc1ccc(C2(Cl)CC2)cc1; reaction energy -38 kcal/mol, barrier 28 kcal/mol  (addition)
2. N#CC1=CC/C(=C2/CC2Cl)C=C1; reaction energy 2 kcal/mol, barrier 43 kcal/mol  (addition)
3. N#CC1=CCC(Cl)(C2=CC2)C=C1; reaction energy 21 kcal/mol, barrier 51 kcal/mol  (addition)
4. N#CC1=CC=C(C2=CC2)C(Cl)C1; reaction energy 12 kcal/mol, barrier 53 kcal/mol  (addition)
5. N#CC1(Cl)C=CC(C2=CC2)=CC1; reaction energy 22 kcal/mol, barrier 57 kcal/mol  (addition)
6. N#C[C@@]1(Cl)C=C[C@@H](C2=CC2)C=C1; reaction energy 30 kcal/mol, barrier 57 kcal/mol  (addition)

* * *

C1=C(c2cccs2)C1.Cl
1. ClC1C=CSC1=C1CC1; reaction energy -10 kcal/mol, barrier 19 kcal/mol  (addition)
2. ClC1(c2cccs2)CC1; reaction energy -37 kcal/mol, barrier 21 kcal/mol  (addition)
3. ClC1(C2=CC2)C=CCS1; reaction energy 10 kcal/mol, barrier 36 kcal/mol  (addition)
4. ClC1C=C(C2=CC2)SC1; reaction energy 2 kcal/mol, barrier 36 kcal/mol  (addition)
5. ClC1C/C1=C1\CC=CS1; reaction energy -8 kcal/mol, barrier 41 kcal/mol  (addition)
6. Cl[C@H]1C[C@@H]1c1cccs1; reaction energy -37 kcal/mol, barrier 41 kcal/mol  (addition)
7. Cl[C@H]1C=C[C@H](C2=CC2)S1; reaction energy 9 kcal/mol, barrier 42 kcal/mol  (addition)

* * *

C1=C(Cc2ccccc2)C1.Cl
1. ClC1(Cc2ccccc2)CC1; reaction energy -42 kcal/mol, barrier 29 kcal/mol  (addition)
2. ClC1C=C(CC2=CC2)C=CC1; reaction energy 15 kcal/mol, barrier 48 kcal/mol  (addition)
3. ClC1CC=CC=C1CC1=CC1; reaction energy 14 kcal/mol, barrier 49 kcal/mol  (addition)